Easiest reactions found, calculated (electronic energies, gas phase; products apart; machine-learned potential, ±0.7 kcal/mol)

From C=CC(CCl)N/C=C/C#N
- N#CC(C=N)C/C=C\CCl: barrier 44.5 kcal/mol; ΔE = -0.1 kcal/mol  ([3,3] sigmatropic shift)
- N#CC(C=N)C/C=C/CCl: barrier 45.0 kcal/mol; ΔE = 1.0 kcal/mol  ([3,3] sigmatropic shift)
- N#C[C@H]1C=N[C@@H](CCl)CC1: barrier 62.5 kcal/mol; ΔE = -18.8 kcal/mol
- C/C=C\CCl.N#CC=C=N: barrier 65.2 kcal/mol; ΔE = 26.6 kcal/mol
- C=C=CCCl.N#CCC=N: barrier 71.5 kcal/mol; ΔE = 34.2 kcal/mol
- N#CC[C@H]1C=C[C@@H](CCl)N1: barrier 84.2 kcal/mol; ΔE = -13.7 kcal/mol